Calculated relative energies of isomers, kcal/mol (electronic energies, gas phase; best shapes found; from a machine-learned potential, ±0.5 kcal/mol)

BP(C)C(C)C=S  0.0
BP(C)/C(C)=C\S  1.3
BCPC(C)C=S  3.5
C/C=C\[SH+]/[BH-]=P/C  15.9

---

CN=C=NN/C(C)=N/C  0.0
CN(C#N)C1(C)NN1C  6.6
CN1[C]NCC12NN2C  23.3